Calculated relative energies of isomers, kJ/mol (electronic energies, gas phase; best shapes found; ±2 kJ/mol)

isomer,energy
CC1=COC(C)(Br)O1,0
C=C1COC(C)(Br)O1,7
CC(=O)O[C@@H]1C[C@@H]1Br,13
C[C@]1(Br)O[C@H]2C[C@H]2O1,96
BrC[C@H]1O[C@H]2C[C@H]2O1,109
C=C(Br)O[C@@H]1C[C@@H]1O,160
CC(O)(Br)OC1C=C1,186